Calculated reactions, lowest barriers found (gas phase, electronic energies; reactants and products apart; machine-learned potential)

C#CCl.C=CC(=[OH+])[BH2-]Cl

| product | barrier (kJ/mol) | reaction energy (kJ/mol) |
|---|---|---|
| C=CC(=O)BCl.C=CCl | 100 ± 3 | -196 ± 3 |
| [OH+]=C([BH2-]Cl)C1C=C(Cl)C1 | 175 ± 3 | -195 ± 3 |
| C#CC(CCl)C(=[OH+])[BH2-]Cl | 234 ± 3 | -144 ± 3 |

* * *

N=COCC=O

| product | barrier (kJ/mol) | reaction energy (kJ/mol) |
|---|---|---|
| N=CO/C=C\O | 153 ± 2 | 22 ± 2 |
| C#N.O=CCO | 274 ± 2 | 43 ± 2 |
| N=CO/C=C/O | 294 ± 2 | 43 ± 2 |
| O=CCO.[C-]#[NH+] | 327 ± 2 | 107 ± 2 |

* * *

C[C@@H]1[C@H](F)[C@@H]1C(=O)O

| product | barrier (kJ/mol) | reaction energy (kJ/mol) |
|---|---|---|
| C=CC(F)C=C(O)O | 172 ± 2 | 57 ± 2 |
| CC(F)/C=C\C(=O)O | 260 ± 9 | -54 ± 2 |
| C[C@@H](C=C=O)[C@@H](O)F | 264 ± 2 | 20 ± 2 |
| CC[C@H](F)[C@@H]1OC1=O | 269 ± 2 | 73 ± 2 |
| C[C@H]1C(=C(O)O)[C@H]1F | 312 ± 2 | 140 ± 2 |
| C[C@H]1C(=C=O)[C@H]1F.O | 337 ± 2 | 182 ± 2 |

* * *

FC12C=CCN1C2

| product | barrier (kJ/mol) | reaction energy (kJ/mol) |
|---|---|---|
| FC1=CCC=NC1 | 184 ± 2 | -80 ± 2 |
| FC1=CC=CNC1 | 224 ± 2 | -72 ± 2 |
| FCC1=NCC=C1 | 252 ± 9 | -89 ± 2 |
| FC1=CCCN=C1 | 262 ± 2 | -74 ± 2 |
| C=C/C=C(/F)N=C | 268 ± 9 | -14 ± 2 |

* * *

CN(C=O)NC1CO1

| product | barrier (kJ/mol) | reaction energy (kJ/mol) |
|---|---|---|
| CN(C=O)/N=C/CO | 167 ± 2 | -85 ± 2 |
| CN(C=O)NCC=O | 198 ± 2 | -73 ± 2 |
| CC(=O)NN(C)C=O | 261 ± 9 | -167 ± 2 |
| C/N=C/OCOC=N | 295 ± 3 | -89 ± 2 |
| C/N=C/O.N=C1CO1 | 295 ± 2 | 37 ± 2 |
| C/N=C\O.N=C1CO1 | 312 ± 2 | 52 ± 2 |

* * *

C[C@@]12C=C[C@@H]1C2.NC1NN=CO1

| product | barrier (kJ/mol) | reaction energy (kJ/mol) |
|---|---|---|
| C[C@]12C[C@H]1C[C@@H]2[C@H]1N=N[C@@H](N)O1 | 112 ± 4 | -146 ± 4 |

* * *

CC(=N)C#CCCO

| product | barrier (kJ/mol) | reaction energy (kJ/mol) |
|---|---|---|
| C=C=CC(C)=N.C=O | 204 ± 2 | 81 ± 2 |
| C=CC#CC(C)=N.O | 275 ± 2 | 46 ± 2 |
| CC(N)=C=C=CCO | 329 ± 2 | 45 ± 2 |
| CC(=N)/C=C1\CCO1 | 341 ± 2 | -33 ± 2 |
| C#CCCO.CC#N | 389 ± 2 | 34 ± 2 |
| C=O.CC#CC(C)=N | 394 ± 2 | 77 ± 2 |

* * *

C=C=C(O)C(C)(N)F

| product | barrier (kJ/mol) | reaction energy (kJ/mol) |
|---|---|---|
| C=C=C(O)C(C)=N.F | 176 ± 2 | 46 ± 2 |
| C=C(F)/C(O)=C(\C)N | 190 ± 2 | -51 ± 2 |
| C=CC(=O)C(C)(N)F | 214 ± 2 | -96 ± 2 |
| C=C[C@@]1(O)N[C@@]1(C)F | 220 ± 2 | 0 ± 2 |
| CC#CO.CC(=N)F | 245 ± 2 | 99 ± 2 |